Isomers by computed energy, kcal/mol (electronic energies, gas phase; best shapes found; ±0.6 kcal/mol)

OC(CBr)/C(CCP)=N/S < O/C(CBr)=C(\CCP)NS < OC(CBr)/C(=C/CP)N=[SH2]
0.0, 7.3, 47.1

CCPOC=O < CC(C=O)PO < C[C@H]1PO[C@H]1O
0.0, 4.0, 16.5

C/P=C1\CCNCC1Br < CPC1=C(Br)CNCC1 < C=NC/C(Br)=C(\C)PC < CP[C@]12CCN1C[C@H]2Br
0.0, 2.4, 21.0, 34.7

OCC(Cl)=C1C=C[N-]C=C1 < [O-]CC(Cl)c1ccncc1 < OCC(Cl)C1=C=C[N-]C=C1 < OCC(Cl)c1c[c-]ncc1
0.0, 3.0, 16.7, 35.5

[C-]#[N+]CC(=O)NC < CNC(=O)C1C=N1 < CN1C(=O)[C@H]2N[C@H]21 < CN/C(O)=C1C=N/1
0.0, 19.2, 28.2, 62.0

[O-]CC(Cl)CO < OC[C-](Cl)CO < O[CH-]C(Cl)CO
0.0, 26.0, 42.1